[1,3] shift of a group, calculated (gas phase, electronic energies; closed-shell steps only; machine-learned potential)

(barrier; kJ/mol)
C/C=C(\CS)C(Cl)CS>>CC(Cl)/C(=C\CS)CS  201 ± 3
C=C1CC(=S)N(CC)C1>>C=C1CN=C(SCC)C1  290 ± 3
OCO/C=N/O>>O=CN(O)CO  219 ± 2
O=C1OCC2=C1CC2>>O=C=C1CCC12CO2  273 ± 1
COC#CC(=O)C(C)SN>>CC(=C=O)C(=O)C(C)SN  234 ± 9
CC1=C(CF)C1(C)F>>CC1=C(C)C1(F)CF  163 ± 2